Calculated reaction path (electronic energies, gas phase; ±0.7 kcal/mol)

C/N=C\c1ccc(Cl)cc1 → C=[NH+][CH-]c1ccc(Cl)cc1 ([1,2] hydrogen shift)

Reactant (Å):
C 1.354 -1.331 -0.283
N 2.408 -1.121 0.399
C 2.496 0.017 1.296
C 0.106 -0.531 -0.367
C -1.117 -1.203 -0.352
C -2.317 -0.511 -0.442
C -2.287 0.871 -0.580
Cl -3.775 1.743 -0.707
C -1.084 1.561 -0.629
C 0.108 0.857 -0.517
H 1.350 -2.240 -0.881
H 3.119 0.786 0.839
H 3.006 -0.312 2.198
H 1.535 0.456 1.566
H -1.131 -2.281 -0.259
H -3.264 -1.030 -0.413
H -1.084 2.633 -0.755
H 1.044 1.391 -0.572

Transition state (Å), 68.5 kcal/mol above it:
C 1.246 -1.252 -0.054
N 2.457 -0.832 0.239
C 2.905 0.383 0.777
C 0.010 -0.501 -0.177
C -1.183 -1.240 -0.261
C -2.414 -0.626 -0.408
C -2.473 0.761 -0.485
Cl -4.006 1.543 -0.662
C -1.316 1.523 -0.427
C -0.086 0.896 -0.270
H 1.176 -2.318 -0.227
H 3.975 0.498 0.727
H 2.930 -0.913 1.308
H 2.280 1.256 0.899
H -1.134 -2.320 -0.208
H -3.322 -1.208 -0.462
H -1.377 2.598 -0.507
H 0.798 1.511 -0.262

Product (Å), at 25.1 kcal/mol:
C 1.198 -1.205 0.157
N 2.434 -0.728 0.390
C 2.979 0.484 0.552
C -0.010 -0.468 -0.044
C -1.204 -1.219 -0.137
C -2.430 -0.625 -0.349
C -2.503 0.762 -0.480
Cl -4.038 1.517 -0.747
C -1.356 1.533 -0.402
C -0.122 0.927 -0.184
H 1.151 -2.281 0.132
H 4.034 0.512 0.754
H 3.113 -1.471 0.459
H 2.379 1.368 0.565
H -1.152 -2.296 -0.039
H -3.329 -1.219 -0.416
H -1.423 2.605 -0.515
H 0.745 1.562 -0.161

Changing bonds at start, saddle and product (Å; atoms numbered as listed): C3–H13 1.09, 1.40, 1.96; N2–H13 2.06, 1.17, 1.01